[R]C1CS1 with hydroxyborane: calculated barriers for 5 substituents R (electronic energies, gas phase; reactants and products apart; lowest routes found; from a machine-learned potential, ±0.5 kcal/mol)

R = chloro: BO.ClC1CS1 → OBC1(Cl)CS1.[H][H]

barrier, reaction energy (kcal/mol)
fluoromethyl: 40, -1
mercapto: 39, -5
chloro: 41, -4
fluoro: 43, -3
hydroxymethyl: 42, -4